Lowest calculated barriers found (gas phase, electronic energies; products apart; closed-shell steps only)

From C/C(=C/P)CON

| product | reaction energy (eV) | barrier (eV) | kind |
|---|---|---|---|
| C=C(C)CP.N=O | +1.00 ± 0.02 | 2.05 ± 0.02 |  |
| C=C(C)C=P.NO | +0.42 ± 0.02 | 2.11 ± 0.02 |  |
| CC1(C=P)CO1.N | -0.63 ± 0.02 | 2.27 ± 0.09 | loss of ammonia |
| CC(C=P)CON | +0.01 ± 0.02 | 2.70 ± 0.02 | [1,3] hydrogen shift |
| C/C(C=O)=C/P.N | -1.54 ± 0.02 | 2.86 ± 0.02 | loss of ammonia |

From CC1=C(CN)C(C)C1

| product | reaction energy (eV) | barrier (eV) | kind |
|---|---|---|---|
| C=C(C)/C(=C/C)CN | -0.26 ± 0.02 | 1.57 ± 0.02 | ring opening |
| C=C=C(CN)C(C)C | +0.35 ± 0.02 | 4.47 ± 0.02 |  |